Lowest calculated barriers found (electronic energies, gas phase; reactants and products apart; closed-shell steps only; from a machine-learned potential)

reaction, reaction energy, barrier (kcal/mol)
CS.[SiH3]Cl>>CS[SiH3].Cl,8.9 ± 0.3,29.2 ± 0.3
CS.[SiH3]Cl>>CS[SiH2]Cl.[H][H],-11.6 ± 0.3,42.4 ± 0.3
CS.[SiH3]Cl>>Cl.[SiH3]CS,23.3 ± 0.3,66.4 ± 0.3
CS.[SiH3]Cl>>SC[SiH2]Cl.[H][H],2.8 ± 0.3,69.5 ± 0.3
CS.[SiH3]Cl>>CCl.[SiH3]S,12.1 ± 0.3,75.3 ± 0.3
C=C(C)[SiH2]Cl.CO>>C=C(C)[SiH](Cl)OC.[H][H],-23.2 ± 0.5,31.8 ± 0.5
C=C(C)[SiH2]Cl.CO>>CO[SiH2]C(C)(C)Cl,-18.3 ± 0.5,35.9 ± 0.5
C=C(C)[SiH2]Cl.CO>>C=CC.CO[SiH2]Cl,-24.6 ± 0.5,38.5 ± 0.5
C=C(C)[SiH2]Cl.CO>>C.C=C(C)[SiH](O)Cl,-52.0 ± 0.5,71.2 ± 0.5
C=C(C)[SiH2]Cl.CO>>CC(C)(CO)[SiH2]Cl,-25.4 ± 0.5,75.2 ± 0.5
CC(C)(C)[SiH2]Cl.CO>>CO[SiH](Cl)C(C)(C)C.[H][H],-23.1 ± 0.6,30.0 ± 0.6
CC(C)(C)[SiH2]Cl.CO>>C.CC(C)(C)[SiH](O)Cl,-51.8 ± 0.6,64.1 ± 0.6
CC(C)(C)[SiH2]Cl.CO>>CC(C)(C)[SiH2]CO.Cl,29.4 ± 0.6,67.1 ± 0.6
CO.OCC[SiH2]Cl>>C.OCC[SiH](O)Cl,-53.0 ± 0.5,61.0 ± 0.5
CO.COC[SiH2]Cl>>COC[SiH](Cl)OC.[H][H],-22.6 ± 0.5,32.1 ± 0.5
CO.COC[SiH2]Cl>>COC.CO[SiH2]Cl,-28.3 ± 0.5,38.4 ± 0.5
CO.COC[SiH2]Cl>>C.COC[SiH](O)Cl,-51.1 ± 0.5,60.2 ± 0.5
CO.COC[SiH2]Cl>>CCl.COC[SiH2]O,-6.5 ± 0.5,65.9 ± 0.5
CO.COC[SiH2]Cl>>COC[SiH](Cl)CO.[H][H],6.2 ± 0.5,82.1 ± 0.5
CO.CO[SiH2]Cl>>CO[SiH2]OC.Cl,-0.8 ± 0.4,17.1 ± 0.4
CO.CO[SiH2]Cl>>CO[SiH](Cl)OC.[H][H],-25.0 ± 0.4,30.4 ± 0.4
CO.CO[SiH2]Cl>>COC.O[SiH2]Cl,-2.7 ± 0.4,67.0 ± 0.5
CO.CO[SiH2]Cl>>C.CO[SiH](O)Cl,-54.2 ± 0.4,67.3 ± 0.4
CO.Cl[SiH2]c1ccco1>>CO[SiH](Cl)c1ccco1.[H][H],-23.0 ± 0.6,26.9 ± 0.6
CO.Cl[SiH2]c1ccco1>>CO[SiH2]Cl.c1ccoc1,-23.9 ± 0.6,34.3 ± 0.6
CO.Cl[SiH2]c1ccco1>>COC1CC=C([SiH2]Cl)O1,-6.0 ± 0.6,54.6 ± 0.6
CO.Cl[SiH2]c1ccco1>>COC1C=C([SiH2]Cl)OC1,2.3 ± 0.6,61.8 ± 0.7
CO.Cl[SiH2]c1ccco1>>C.O[SiH](Cl)c1ccco1,-51.7 ± 0.6,61.8 ± 0.6
CO.Cl[SiH2]c1ccco1>>OC[SiH](Cl)c1ccco1.[H][H],5.3 ± 0.6,68.6 ± 0.6
CO.Cl[SiH2]c1ccco1>>C[C@@]1([SiH2]Cl)OC=C[C@H]1O,-9.3 ± 0.6,86.2 ± 0.6
CO.Cl[SiH2]Cl.O>>Cl.Cl.OC[SiH2]O,28.4 ± 0.4,67.5 ± 0.5
CO.Cl[SiH2]C1CO1>>CO[SiH2]C1CO1.Cl,0.3 ± 0.5,14.6 ± 0.5
CO.Cl[SiH2]C1CO1>>C1CO1.CO[SiH2]Cl,-27.0 ± 0.5,51.5 ± 0.5
C#CC[SiH2]Cl.CO>>C=C=C.CO[SiH2]Cl,-24.1 ± 0.5,33.3 ± 0.7
C#CC[SiH2]Cl.CO>>C=C(C[SiH2]Cl)OC,-34.7 ± 0.5,48.0 ± 0.5
C#CC[SiH2]Cl.CO>>CO/C=C/C[SiH2]Cl,-30.7 ± 0.5,50.0 ± 0.5
C#CC[SiH2]Cl.CO>>C=C(CO)C[SiH2]Cl,-38.9 ± 0.5,62.8 ± 0.5
C#CC[SiH2]Cl.CO>>C#CC[SiH2]CO.Cl,27.1 ± 0.5,66.0 ± 0.5
C#C[SiH2]Cl.CN=[N+]=[N-]>>Cn1cc([SiH2]Cl)nn1,-64.9 ± 0.6,15.4 ± 0.6
C#C[SiH2]Cl.CN=[N+]=[N-]>>Cn1nncc1[SiH2]Cl,-65.6 ± 0.6,17.1 ± 0.6
C#C[SiH2]Cl.CN=[N+]=[N-]>>C/N=N/N1C=C1[SiH2]Cl,24.6 ± 0.6,39.7 ± 0.6
CN=[N+]=[N-].Cc1ccc([SiH2]Cl)cc1>>CC1=CC=C([SiH2]Cl)[C@@H]2[C@H]1N=NN2C,2.3 ± 0.9,30.9 ± 0.9
CN=[N+]=[N-].Cc1ccc([SiH2]Cl)cc1>>CC1=CC=C([SiH2]Cl)[C@@H]2N=NN(C)[C@H]12,2.8 ± 0.9,32.2 ± 0.9
CN=[N+]=[N-].Cc1ccc([SiH2]Cl)cc1>>CN1N=N[C@@H]2C=C([SiH2]Cl)C=C[C@@]21C,4.8 ± 0.9,32.2 ± 0.9
CN=[N+]=[N-].Cc1ccc([SiH2]Cl)cc1>>CN1N=N[C@@]2(C)C=CC([SiH2]Cl)=C[C@@H]12,3.5 ± 0.9,33.9 ± 0.9
CN=[N+]=[N-].Cc1ccc([SiH2]Cl)cc1>>CN[SiH](Cl)c1ccc(C)cc1.N#N,-94.9 ± 0.9,37.0 ± 0.9